Lowest calculated barriers found (gas phase, no zero-point energy; relative to separate molecules; ±0.8 kcal/mol)

**O=C=CCF.Oc1ccccc1**

| product | reaction energy (kcal/mol) | barrier (kcal/mol) | kind |
|---|---|---|---|
| O/C(=C\CF)Oc1ccccc1 | -11.6 | 34.9 | addition |
| O=C1[C@H]2C=C[C@H](C(O)=C2)[C@H]1CF | -5.2 | 44.7 | [4+2] cycloaddition |
| O=C1[C@H]2C=C[C@H](C=C2O)[C@H]1CF | -3.0 | 45.1 | [4+2] cycloaddition |
| O=C[C@H](CF)[C@H]1C=CC=CC1=O | -4.2 | 58.1 | addition |
| O=C=C(CF)C1C=CCC(O)=C1 | 9.3 | 60.2 | addition |
| OC1=CC=CC(OC#CCF)C1 | 47.3 | 62.3 | addition |
| O=C(/C=C\F)C1(O)C=CC=CC1 | 8.1 | 63.8 | addition |